Isomers, calculated energies in eV (electronic energies, gas phase; best shapes found; from a machine-learned potential)

| isomer | energy |
|---|---|
| COC(=O)C(CC=O)NN | 0.00 |
| CO[C@]1(O)OC=C[C@@H]1NN | 0.78 ± 0.03 |
| CO[C@]1(O)NN[C@H]1CC=O | 1.08 ± 0.03 |
| CO/C([O-])=C(/CC=O)[NH2+]N | 1.28 ± 0.03 |

---

| isomer | energy |
|---|---|
| CC(=N)C(C)(C)P | 0.00 |
| CC(=N)CC(C)P | 0.02 ± 0.02 |
| C=C(C)C(C)(N)P | 0.40 ± 0.02 |
| C[C@@]1(N)C[C@]1(C)P | 0.61 ± 0.02 |

---

| isomer | energy |
|---|---|
| CP/C=C(O)\C(N)=N/O | 0.00 |
| CP1CC1(O)/C(N)=N\O | 0.06 ± 0.03 |
| CP/C=C(/O)C(=N)NO | 0.29 ± 0.03 |

---

| isomer | energy |
|---|---|
| COC(=O)COCc1ccco1 | 0.00 |
| CO[C@]1(O)COC=C2OC=C[C@H]21 | 0.97 ± 0.02 |
| COC(=O)COCC=C=CC=O | 1.24 ± 0.02 |
| CO/C(O)=C\OCc1ccco1 | 1.28 ± 0.02 |
| COC1=COC[C@H]2OC=C[C@@H]2O1 | 1.74 ± 0.02 |

---

| isomer | energy |
|---|---|
| Fc1ncc[nH]1 | 0.00 |
| C#CNC(=N)F | 1.87 ± 0.02 |
| FC1=NC[C]N1 | 2.01 ± 0.02 |
| Fc1[nH]c[c-][nH+]1 | 2.24 ± 0.02 |
| N=C=CN[C]F | 3.08 ± 0.02 |

---

| isomer | energy |
|---|---|
| CC#CC(C)(C)CO | 0.00 |
| C[C@@H]1[C@@]2(C)CO[C@@]12C | 0.43 ± 0.01 |
| CC1=C(C)C1(C)CO | 0.73 ± 0.01 |

---

| isomer | energy |
|---|---|
| C=C1OC(C)CC1=O | 0.00 |
| C#CC(=O)CC(C)O | 1.26 ± 0.01 |
| C#C[C@]1(O)C[C@H](C)O1 | 1.91 ± 0.01 |
| C=C1O[C@]12C[C@H](C)O2 | 2.08 ± 0.01 |

---

| isomer | energy |
|---|---|
| SCOCc1ccncc1 | 0.00 |
| C1=CC2(CC=N1)COCS2 | 0.63 ± 0.03 |
| C1=C[C@H]2COCS[C@@H]2C=N1 | 0.86 ± 0.03 |
| SCOCc1c[c-][nH+]cc1 | 1.90 ± 0.03 |
| SCOCC1=C=CN=CC1 | 3.24 ± 0.03 |

---

| isomer | energy |
|---|---|
| CC(=O)NCOCc1ccncc1 | 0.00 |
| C/C(O)=N\COCc1ccncc1 | 0.64 ± 0.04 |
| C=C(O)NCOCc1ccncc1 | 1.18 ± 0.04 |

---

| isomer | energy |
|---|---|
| C=C=C1CC(C)P1(N)=S | 0.00 |
| C=CC1=CC(C)P1SN | 0.81 ± 0.03 |
| C=CC/C(C=C)=P\SN | 1.25 ± 0.03 |
| C=C=C1CC(C)P1SN | 1.46 ± 0.03 |
| C=C=C(/C=C/C)PSN | 1.64 ± 0.03 |